Addition: 6 computed examples (gas phase, electronic energies; relative to separate molecules; machine-learned potential)

(barrier, reaction energy; eV)
C=[N+]=[N-].[SiH3]Cl | C/N=N\[SiH2]Cl | 0.92 ± 0.02 | -1.00 ± 0.02
C=CC=C.CC(C)(C)[SiH2]Cl | C/C=C\C[SiH](Cl)C(C)(C)C | 1.28 ± 0.03 | -1.39 ± 0.03
C=CC=C.Cl[SiH2]c1cccs1 | C=CCC[SiH](Cl)c1cccs1 | 1.95 ± 0.03 | -1.32 ± 0.03
N#CC[SiH2]Cl.c1cc[nH]c1 | N=C(C[SiH2]Cl)C1C=CN=C1 | 2.03 ± 0.03 | 0.41 ± 0.03
[SiH3]Cl.c1ccoc1 | Cl[SiH2]C1CC=CO1 | 2.12 ± 0.02 | -0.45 ± 0.02
Oc1ccccc1.S[SiH2]Cl | OC1=CCC(S[SiH2]Cl)C=C1 | 2.22 ± 0.03 | 0.48 ± 0.03